Computed reactions and their energies (gas phase, no zero-point energy; reactants and products apart; closed-shell steps only)

Reactant: CC=C=CCS.NPC#CCO
Product: CC(/C=C\CS)C(=C=PN)CO
Reaction energy: -42.4 ± 0.8 kcal/mol


Reactant: CN1SC(CCl)=CC12CC2
Product: C=NC1(/C=C(\S)CCl)CC1
Reaction energy: 2.5 ± 0.7 kcal/mol

Reactant: CN1SC(CCl)=CC12CC2
Product: C=NC1(CC(=S)CCl)CC1
Reaction energy: 2.8 ± 0.7 kcal/mol

Reactant: CN1SC(CCl)=CC12CC2
Product: C/N=[S+]\[C-](C=C1CC1)CCl
Reaction energy: 36.8 ± 0.7 kcal/mol

Reactant: CN1SC(CCl)=CC12CC2
Product: CN1SC2(CCl)C=C1CC2
Reaction energy: 60.1 ± 2.1 kcal/mol


Reactant: C=C(C)C(C)=C=CNC
Product: C=C(C)/C(C)=C\C=N\C
Reaction energy: -16.6 ± 0.6 kcal/mol

Reactant: C=C(C)C(C)=C=CNC
Product: C#CC(C)C(=C)C.C=N
Reaction energy: 25.7 ± 0.6 kcal/mol


Reactant: C=C(C)N(C)C(C)C=O
Product: C=CC=O.CN=C(C)C
Reaction energy: 13.9 ± 0.6 kcal/mol

Reactant: C=C(C)N(C)C(C)C=O
Product: C/C=C/O.C=NC(=C)C
Reaction energy: 24.3 ± 0.6 kcal/mol

Reactant: C=C(C)N(C)C(C)C=O
Product: C=C1COCC(C)N1C
Reaction energy: -1.2 ± 0.7 kcal/mol

Reactant: C=C(C)N(C)C(C)C=O
Product: C=C(C)N(C)/C(C)=C/O
Reaction energy: 6.8 ± 0.6 kcal/mol

Reactant: C=C(C)N(C)C(C)C=O
Product: CO[C@@H]1CC(C)=N[C@@H]1C
Reaction energy: -12.1 ± 0.6 kcal/mol


Reactant: CC1=CCON=C1Br
Product: C=C/C(C)=C(/Br)N=O
Reaction energy: 21.9 ± 0.6 kcal/mol

Reactant: CC1=CCON=C1Br
Product: CC1=C(Br)NOC=C1
Reaction energy: 8.8 ± 0.6 kcal/mol

Reactant: CC1=CCON=C1Br
Product: CC1=C(Br)N2OC2C1
Reaction energy: 10.9 ± 0.6 kcal/mol


Reactant: C=C(SC)C(CC)CCl
Product: C=C.CS/C(C)=C\CCl
Reaction energy: 27.5 ± 0.6 kcal/mol

Reactant: C=C(SC)C(CC)CCl
Product: C=CC(CC)CCl.C=S
Reaction energy: 30.7 ± 0.6 kcal/mol


Reactant: CC1NCN1N.OC#CCPO
Product: CC1NCN1N.O=C=CCPO
Reaction energy: -27.6 ± 0.8 kcal/mol


Reactant: C[C@@H]1N=N[C@H]1C.SN1CCCO1
Product: C[C@@H]1NN(SN2CCCO2)[C@H]1C
Reaction energy: -14.9 ± 0.8 kcal/mol